Computed reactions, easiest found (electronic energies, gas phase; products apart; machine-learned potential, ±1.8 kJ/mol)

reaction, barrier, reaction energy (kJ/mol)
CC[C@H]1N[C@@H]1F -> CC/C=[NH+]/[CH-]F | 186 | 122
CC[C@H]1N[C@@H]1F -> CCC1C=N1.F | 248 | 92
CC[C@H]1N[C@@H]1F -> CCC/N=C/F | 251 | -62
CC[C@H]1N[C@@H]1F -> C/C=C\C(N)F | 296 | -65
CC[C@H]1N[C@@H]1F -> CCC1=CN1.F | 318 | 214